Reactions found by calculation (gas phase, no zero-point energy; products in contact; ±0.6 kcal/mol)

c1c[cH:2]c(C[NH3+:1])o1>>C1=C[CH2:2]C(C[NH2:1])=[O+]1
broken N1-H3; formed C2-H3
ΔE = 23.5 kcal/mol   barrier 41.0 kcal/mol

c1co[c:2](C[NH3+:1])c1>>C1=C[CH:2](C[NH2:1])[O+]=C1
broken N1-H3; formed C2-H3
ΔE = 18.7 kcal/mol   barrier 46.2 kcal/mol

c1c[cH:2]oc1C[NH3+:1]>>C1=C[CH2:2][O+]=C1C[NH2:1]
broken N1-H3; formed C2-H3
ΔE = 13.6 kcal/mol   barrier 58.4 kcal/mol

c1oc(C[NH3+:1])c[cH:2]1>>C1=[O+]C(C[NH2:1])=C[CH2:2]1
broken N1-H3; formed C2-H3
ΔE = 30.4 kcal/mol   barrier 65.9 kcal/mol

[NH3+][CH2:1][c:2]1ccc[o:3]1>>[NH3+][CH:1]=[C:2]=C/C=C\[OH:3]
broken C1-H4, C2-O3; formed O3-H4
ΔE = 37.5 kcal/mol   barrier 86.2 kcal/mol

[NH3+][CH2:1]c1cc[cH:2]o1>>[NH3+]/[CH:1]=C1/C=C[CH2:2]O1
broken C1-H3; formed C2-H3
ΔE = 8.8 kcal/mol   barrier 87.4 kcal/mol

Fc1cc[c:3]([CH2:1][NH3+:2])cc1>>Fc1cc[cH:3]cc1.[CH2:1]=[NH2+:2]
broken C1-C3, N2-H4; formed C3-H4
ΔE = 22.3 kcal/mol   barrier 50.1 kcal/mol

Fc1ccc(C[NH3+:1])[cH:2][cH:3]1>>FC1=C[CH+]C(C[NH2:1])=[CH:2][CH2:3]1
broken N1-H4, C2-H5; formed C2-H4, C3-H5
ΔE = 36.3 kcal/mol   barrier 76.8 kcal/mol

[NH3+]Cc1cc[c:2]([F:3])[cH:1]c1>>[FH:3].[NH3+]Cc1cc[c:2]#[c:1]c1
broken C1-H4, C2-F3; formed F3-H4
ΔE = 72.6 kcal/mol   barrier 98.9 kcal/mol

Nc1cc[c:2](C[NH3+:1])cc1>>[NH2+]=C1C=C[CH:2](C[NH2:1])C=C1
broken N1-H3; formed C2-H3
ΔE = 15.1 kcal/mol   barrier 40.0 kcal/mol

Clc1ccc(C[NH3+:1])[cH:2]c1>>ClC1=C[CH2:2]C(C[NH2:1])=C[CH+]1
broken N1-H3; formed C2-H3
ΔE = 38.2 kcal/mol   barrier 44.5 kcal/mol

Clc1cc[c:3]([CH2:1][NH3+:2])cc1>>Clc1cc[cH:3]cc1.[CH2:1]=[NH2+:2]
broken C1-C3, N2-H4; formed C3-H4
ΔE = 21.9 kcal/mol   barrier 50.5 kcal/mol

[NH3+]Cc1c[cH:1]c(Cl)[cH:2]c1>>[NH3+]CC1=C[CH2:1]C(Cl)=[C:2]=C1
broken C2-H3; formed C1-H3
ΔE = 74.6 kcal/mol   barrier 116.8 kcal/mol